Lowest calculated barriers found (gas phase, electronic energies; reactants and products apart; from a machine-learned potential)

**NC1=NS/C(=C(/Cl)CO)C1=O**
- Nc1nsc(/C(Cl)=C/O)c1O: ΔE = -45 ± 3 kJ/mol, barrier 209 ± 3 kJ/mol
- Nc1nsc(C2(Cl)CO2)c1O: ΔE = 23 ± 3 kJ/mol, barrier 210 ± 3 kJ/mol
- N=C1NS/C(=C(/Cl)CO)C1=O: ΔE = 68 ± 3 kJ/mol, barrier 260 ± 3 kJ/mol
- NC1=NS[C@H]([C@@]2(Cl)CO2)C1=O: ΔE = 56 ± 3 kJ/mol, barrier 296 ± 3 kJ/mol
- NC1=N[S+]=C(C(Cl)C[O-])C1=O: ΔE = 206 ± 9 kJ/mol, barrier 300 ± 9 kJ/mol
- [NH2+]=c1[nH]sc(C2(Cl)CO2)c1[O-]: ΔE = 113 ± 3 kJ/mol, barrier 315 ± 3 kJ/mol
- [NH2+]=c1[nH]sc(/C(Cl)=C/O)c1[O-]: ΔE = 28 ± 3 kJ/mol, barrier 317 ± 3 kJ/mol
- Cl.NC1=NSC(=C=CO)C1=O: ΔE = 116 ± 3 kJ/mol, barrier 327 ± 4 kJ/mol

* * *

**C=NO/C(O)=N/C(O)Cl**
- C=NOC(=O)/N=C/O.Cl: ΔE = -17 ± 3 kJ/mol, barrier 13 ± 3 kJ/mol
- C#N.O=C(O)NC(O)Cl: ΔE = -208 ± 3 kJ/mol, barrier 113 ± 3 kJ/mol
- C#N.OC(O)=NC(O)Cl: ΔE = -141 ± 3 kJ/mol, barrier 219 ± 3 kJ/mol

* * *

**NPC1CC1.O=C(O)c1conn1**
- NP(OC(O)c1conn1)C1CC1: ΔE = -66 ± 4 kJ/mol, barrier 201 ± 4 kJ/mol
- NP(O)C1CC1.O=Cc1conn1: ΔE = -23 ± 4 kJ/mol, barrier 233 ± 4 kJ/mol
- NP[C@H]1C[C@@H]1N1N=C(C(=O)O)CO1: ΔE = 44 ± 4 kJ/mol, barrier 334 ± 4 kJ/mol

* * *

**CC=C=CC(/C=C/C)OC**
- C=O.C\C=C/C=C\C=C\C: ΔE = -35 ± 2 kJ/mol, barrier 184 ± 2 kJ/mol
- CC#C/C=C\C=C\C.CO: ΔE = 28 ± 2 kJ/mol, barrier 279 ± 2 kJ/mol
- CO[C@H]1C=C(C)[C@H]2[C@H](C)[C@H]21: ΔE = -106 ± 2 kJ/mol, barrier 298 ± 9 kJ/mol

* * *

**N1OC2=C(OO2)P1**
- N=[PH]=C1OOC1=O: ΔE = -239 ± 2 kJ/mol, barrier 30 ± 3 kJ/mol
- O=c1o[nH][pH]c1=O: ΔE = -498 ± 2 kJ/mol, barrier 34 ± 9 kJ/mol

* * *

**CNCC1=CC[C@H](C)O[C@H]1C**
- C=C1CC[C@H](C)O[C@H]1C.C=N: ΔE = 74 ± 3 kJ/mol, barrier 224 ± 3 kJ/mol

* * *

**C#CC#CN(C=O)OC**
- C#CC=C=NC=O.C=O: ΔE = -115 ± 3 kJ/mol, barrier 129 ± 3 kJ/mol
- C#CC#C/N=C\O.C=O: ΔE = -94 ± 3 kJ/mol, barrier 189 ± 3 kJ/mol

* * *

**C=CC(=C1CC1)C(C)O**
- C=C1CCC=C1C(C)O: ΔE = -152 ± 2 kJ/mol, barrier 177 ± 2 kJ/mol
- CC=C=C1CC1.CC=O: ΔE = 114 ± 2 kJ/mol, barrier 247 ± 2 kJ/mol
- C/C=C1\C(C)(O)C12CC2: ΔE = 56 ± 2 kJ/mol, barrier 285 ± 9 kJ/mol
- C=C/C(=C/C)C1=CC1.O: ΔE = 99 ± 2 kJ/mol, barrier 303 ± 2 kJ/mol
- C=C/C(=C\C)C1=CC1.O: ΔE = 98 ± 2 kJ/mol, barrier 312 ± 2 kJ/mol
- C=C/C=C(\C=C)C(C)O: ΔE = -79 ± 2 kJ/mol, barrier 328 ± 2 kJ/mol